Easiest reactions found, calculated (gas phase, electronic energies; reactants and products apart; closed-shell steps only; machine-learned potential)

# CS(=O)(=O)C(=O)C(=O)CO

| product | barrier (kJ/mol) | reaction energy (kJ/mol) |
|---|---|---|
| CS(=O)O.O=C1COC1=O | 122 ± 3 | +43 ± 3 |
| C=S1(=O)OC1(O)C(=O)CO | 252 ± 3 | +245 ± 3 |
| C=S1(=O)OC(O)(CO)C1=O | 256 ± 3 | +225 ± 3 |
| C=S(=O)(O)C(=O)C(=O)CO | 276 ± 3 | +178 ± 3 |
| CS(=O)(=O)C(=O)/C(O)=C\O | 306 ± 3 | -27 ± 3 |

* * *

# C=P.CC(Br)=C=O

| product | barrier (kJ/mol) | reaction energy (kJ/mol) |
|---|---|---|
| CC1(Br)PCC1=O | 55 ± 2 | -187 ± 2 |
| C=C(Br)C(=O)PC | 75 ± 2 | -149 ± 2 |
| C=C(Br)C(=O)CP | 78 ± 2 | -146 ± 2 |
| C=PC(C)(Br)C=O | 94 ± 2 | -140 ± 2 |

* * *

# C=CN(C)C.COCC=C=O

| product | barrier (kJ/mol) | reaction energy (kJ/mol) |
|---|---|---|
| CO/C=C\C(=O)C(C)N(C)C | 188 ± 4 | -114 ± 3 |
| COCC#COCCN(C)C | 236 ± 3 | +91 ± 3 |
| COC(C=C=O)CCN(C)C | 385 ± 3 | -83 ± 3 |

* * *

# CC(=C=O)Cc1ccccc1.O=[N+]([O-])O

| product | barrier (kJ/mol) | reaction energy (kJ/mol) |
|---|---|---|
| CC1(Cc2ccccc2)ON(O)OC1=O | 131 ± 4 | -125 ± 4 |
| C/C(Cc1ccccc1)=C(\[O-])O[N+](=O)O | 142 ± 9 | +95 ± 9 |
| CC(=C=O)CC1=CC=C[C@H]2ON(O)O[C@@H]12 | 188 ± 4 | +98 ± 5 |

* * *

# COC(=O)C(=O)Br

| product | barrier (kJ/mol) | reaction energy (kJ/mol) |
|---|---|---|
| COC(=O)Br.[C-]#[O+] | 171 ± 2 | +5 ± 2 |
| Br.O=C1COC1=O | 277 ± 2 | +92 ± 2 |
| CC(=O)Br.O=C=O | 364 ± 3 | -123 ± 2 |

* * *

# O=C=CCc1ccc(F)cc1

| product | barrier (kJ/mol) | reaction energy (kJ/mol) |
|---|---|---|
| O=C1CCc2ccc(F)cc21 | 230 ± 3 | -114 ± 3 |

* * *

# CC#CC(C)=C=O.O=[O+][O-]

| product | barrier (kJ/mol) | reaction energy (kJ/mol) |
|---|---|---|
| CC#CC1(C)OOOC1=O | 17 ± 2 | -294 ± 2 |

* * *

# CC(=C=O)C1CO1

| product | barrier (kJ/mol) | reaction energy (kJ/mol) |
|---|---|---|
| CC1=CCOC1=O | 128 ± 1 | -210 ± 1 |
| C/C(C=O)=C/C=O | 151 ± 1 | -105 ± 1 |
| CC1=COCC1=O | 207 ± 1 | -152 ± 1 |
| CC(=O)C(C)=C=O | 257 ± 9 | -151 ± 1 |
| CC1=C(O)[C@H]2O[C@@H]12 | 399 ± 1 | +114 ± 1 |

* * *

# Nc1ccc(C(=O)C(=O)C2CC2)cc1

| product | barrier (kJ/mol) | reaction energy (kJ/mol) |
|---|---|---|
| C/C=C/C(=O)C(=O)c1ccc(N)cc1 | 256 ± 9 | -27 ± 4 |

* * *

# CC(=O)NC(=O)C(=O)Oc1ccccc1

| product | barrier (kJ/mol) | reaction energy (kJ/mol) |
|---|---|---|
| C/C(O)=N\C(=O)C(=O)Oc1ccccc1 | 192 ± 4 | +68 ± 4 |
| C.O=C=NC(=O)C(=O)Oc1ccccc1 | 384 ± 4 | +86 ± 4 |

* * *

# NC(=O)C(=O)C(=O)CCl

| product | barrier (kJ/mol) | reaction energy (kJ/mol) |
|---|---|---|
| N=C1OC1(O)C(=O)CCl | 209 ± 3 | +160 ± 3 |
| N=C(O)C(=O)C(=O)CCl | 214 ± 3 | +60 ± 3 |
| N=C=O.O=C=C(O)CCl | 232 ± 3 | +133 ± 3 |
| O=C1NC(O)(CCl)C1=O | 268 ± 3 | +49 ± 3 |
| N=C1OC(O)(CCl)C1=O | 277 ± 3 | +103 ± 3 |
| NC(=O)C(=O)/C(O)=C\Cl | 290 ± 3 | +13 ± 3 |
| N=C=O.O=CCCl.[C-]#[O+] | 310 ± 3 | +68 ± 3 |

* * *

# C#[N+][O-].O=C=CCC1CC1

| product | barrier (kJ/mol) | reaction energy (kJ/mol) |
|---|---|---|
| O=C1C=NOC1CC1CC1 | 91 ± 3 | -211 ± 3 |
| O=C=CC(/C=N\O)C1CC1 | 214 ± 9 | -136 ± 3 |